Calculated start, saddle point and product (gas phase, electronic energies; machine-learned potential, ±0.5 kcal/mol)

C=CCC/C(=C\N)CC → C=CCC(N)C(=C)CC ([3,3] sigmatropic shift)

Reactant (Å):
C -0.3 -2.2 1.9
C -1.0 -1.1 1.7
C -1.8 -0.8 0.4
C -1.4 0.6 -0.2
C 0.1 0.7 -0.5
C 0.9 1.5 0.2
N 0.6 2.2 1.3
C 0.6 -0.2 -1.6
C 2.0 -0.1 -2.0
H -0.3 -3.0 1.1
H 0.2 -2.3 2.8
H -1.1 -0.3 2.5
H -1.7 -1.6 -0.3
H -2.9 -0.7 0.7
H -1.7 1.4 0.5
H -2.0 0.7 -1.1
H 1.9 1.5 -0.1
H -0.4 2.4 1.4
H 1.1 3.1 1.4
H 0.3 -1.2 -1.4
H -0.1 0.0 -2.5
H 2.3 0.9 -2.3
H 2.3 -0.8 -2.8
H 2.7 -0.4 -1.1

Transition state (Å), 38.0 kcal/mol above it:
C 0.0 -1.1 1.6
C -1.4 -0.8 1.6
C -2.0 -0.6 0.4
C -1.3 0.8 -0.4
C 0.1 0.4 -0.4
C 0.8 0.3 0.8
N 0.7 1.3 1.8
C 0.6 -0.4 -1.6
C 1.8 0.2 -2.3
H 0.3 -1.9 0.8
H 0.6 -1.2 2.5
H -1.7 -0.3 2.5
H -1.9 -1.3 -0.3
H -3.1 -0.3 0.5
H -1.5 1.6 0.3
H -1.7 0.9 -1.3
H 1.9 -0.0 0.7
H -0.2 1.5 2.1
H 1.1 2.2 1.5
H 0.9 -1.4 -1.2
H -0.2 -0.5 -2.3
H 1.6 1.2 -2.7
H 2.2 -0.4 -3.1
H 2.7 0.3 -1.6

Product (Å), at 3.7 kcal/mol:
C 0.0 -1.0 1.4
C -1.4 -0.9 1.8
C -2.4 -1.4 1.1
C -0.8 1.4 -0.9
C 0.1 0.5 -0.6
C 0.6 0.2 0.8
N 0.5 1.3 1.8
C 0.7 -0.3 -1.7
C 2.0 0.2 -2.2
H 0.1 -1.8 0.6
H 0.6 -1.3 2.2
H -1.6 -0.3 2.7
H -2.3 -1.9 0.2
H -3.5 -1.2 1.4
H -1.2 2.1 -0.1
H -1.2 1.6 -1.9
H 1.7 0.1 0.7
H -0.5 1.5 1.9
H 0.9 2.2 1.4
H 0.8 -1.4 -1.4
H -0.0 -0.4 -2.6
H 1.9 1.2 -2.6
H 2.5 -0.4 -2.9
H 2.7 0.3 -1.4

Changing bonds at start, saddle and product (Å; atoms numbered as listed): C3–C4 1.54, 1.73, 3.80; C1–C6 4.19, 1.80, 1.54


COC(C)(O)C(C)C → CC(=O)C(C)C.CO (loss of methanol)

Reactant (Å):
C 0.1 -0.4 -0.1
O -0.1 -1.0 1.2
O 1.5 -0.2 -0.3
C 2.3 -1.4 -0.3
C -0.5 -1.4 -1.0
C -0.5 1.0 -0.2
C 0.1 1.9 0.8
C -2.0 1.0 0.0
H 0.3 -0.4 1.9
H 2.2 -2.0 -1.3
H 2.0 -2.1 0.5
H 3.3 -1.1 -0.2
H -1.6 -1.6 -0.8
H -0.0 -2.4 -0.9
H -0.4 -1.1 -2.0
H -0.3 1.3 -1.2
H -0.1 1.7 1.8
H 1.2 1.9 0.7
H -0.2 2.9 0.6
H -2.5 0.4 -0.8
H -2.3 0.5 1.0
H -2.4 2.0 -0.0

Transition state (Å), 43.6 kcal/mol above it:
C -0.1 -0.5 0.2
O -0.1 -0.8 1.5
O 1.6 -0.3 0.2
C 2.4 -1.3 -0.4
C -0.5 -1.6 -0.7
C -0.6 0.9 -0.2
C -0.0 2.0 0.7
C -2.1 1.0 -0.1
H 1.1 -0.6 1.3
H 2.3 -1.2 -1.5
H 2.1 -2.3 -0.1
H 3.4 -1.1 -0.2
H -1.6 -1.7 -0.7
H -0.0 -2.5 -0.4
H -0.3 -1.3 -1.8
H -0.3 1.1 -1.2
H -0.3 1.8 1.8
H 1.1 2.0 0.7
H -0.4 3.0 0.4
H -2.6 0.3 -0.8
H -2.5 0.7 0.9
H -2.5 2.0 -0.3

Product (Å), at 4.8 kcal/mol:
C -0.6 -0.6 0.2
O 0.0 -0.8 1.3
O 2.5 0.0 -0.1
C 3.3 -1.1 -0.4
C -0.8 -1.6 -0.8
C -1.1 0.8 -0.1
C -0.4 1.9 0.6
C -2.6 0.8 0.3
H 1.9 -0.2 0.7
H 3.9 -0.8 -1.2
H 2.7 -2.0 -0.6
H 4.0 -1.4 0.4
H -1.7 -1.6 -1.3
H -0.7 -2.6 -0.3
H -0.0 -1.5 -1.5
H -1.0 0.9 -1.2
H -0.4 1.8 1.7
H 0.7 1.9 0.3
H -0.8 2.9 0.3
H -3.2 0.1 -0.2
H -2.7 0.7 1.3
H -3.0 1.8 -0.0

Bond lengths, start to saddle to product (Å; atoms in order): C1–O3 1.42, 1.74, 3.13; O2–H9 0.96, 1.28, 2.09; O3–H9 2.48, 1.18, 0.96